Isomers, calculated energies in kcal/mol (gas phase, electronic energies; best shapes found)

CC1=C[SiH2]CNBS1 < CC(=S)C1NBC[SiH2]1 < BN1C=C(C)S[SiH2]C1 < B=NC[SiH2]CC(C)=S < B=NC[SiH2]/C=C(/C)S < BN1C[SiH2]C1C(C)=S < BN1C[SiH2]/C1=C(/C)S
0.0, 6.0 ± 0.6, 9.3 ± 0.6, 34.4 ± 0.6, 38.6 ± 0.6, 44.1 ± 0.6, 45.6 ± 0.6

Cc1ccc(NCC(=O)O)cc1 < CC1=CC2C(=NCC2(O)O)C=C1 < CC1=C[C@@H]2C3=C[C@H]1O[C@@]2(O)CN3
0.0, 30.3 ± 0.8, 71.9 ± 0.9

N#Cc1ccc(NCC(=O)O)cc1 < N#CC1=CC/C(=N/CC(=O)O)C=C1 < N#CC1=CC2C(=NCC2(O)O)C=C1 < N#Cc1ccc([NH2+]/C=C(\[O-])O)cc1
0.0, 30.7 ± 0.9, 34.9 ± 0.9, 40.5 ± 0.9

C=C1CC(F)C(N)=N1 < CC1C=C(F)C(N)=N1 < CC1=CC(F)C(N)=N1 < CC1=NC(N)=C(F)C1 < C=C1CC(F)=C(N)N1 < CC1=[NH+]C([NH-])=C(F)C1
0.0, 1.8 ± 0.6, 3.2 ± 0.6, 8.4 ± 0.6, 17.9 ± 0.6, 48.3 ± 0.6

CC(N)C(N)=O < CC(N)C(=N)O < C[C@@H]1N[C@]1(N)O
0.0, 12.3 ± 0.4, 35.2 ± 0.4

OB(O)c1ccnc(O)c1 < O=c1cc(B(O)O)cc[nH]1 < OB1OC12C=C(O)N=CC2 < OB(O)C1=C=CN=C(O)C1
0.0, 0.7 ± 0.7, 63.6 ± 0.7, 66.8 ± 0.7

C[C@@H]1CO[C@](C)(N)O1 < CC(=N)OC(C)CO < CC(=N)OCC(C)O < C=CCOC(C)(N)O < C=C(N)OC(C)CO
0.0, 2.3 ± 0.6, 3.3 ± 0.6, 13.9 ± 0.6, 17.3 ± 0.6

CC(=O)/C=C/B(O)O < OCC=C=CB(O)O < OB(O)/C=C/C1CO1 < OB1O[C@@H]1C[C@H]1CO1 < C=[O+]/C=C/C=[B-](O)O < C=[O+]/C=C\C=[B-](O)O
0.0, 24.6 ± 0.6, 28.8 ± 0.6, 61.5 ± 0.6, 61.5 ± 2.1, 62.2 ± 0.6

CC1=CCSSS1 < CC1=C(C)SSS1 < C[C@@]12C[C@@H]1SSS2 < CC(CC=S)=S=S
0.0, 1.8 ± 0.5, 9.6 ± 0.5, 24.6 ± 0.5

CC(N)(C=O)SCl < CC(Cl)(C=O)SN < C[C@@]1(Cl)SN[C@@H]1O
0.0, 3.9 ± 0.5, 13.2 ± 0.5